Calculated barriers for different R in [R]C(=C)C with ammonia (addition) (gas phase, electronic energies; relative to separate molecules; closed-shell steps only; lowest routes found; from a machine-learned potential, ±2 kJ/mol)

R = trifluoromethyl: C=C(C)C(F)(F)F.N → CC(CN)C(F)(F)F

barrier relative to R = H, reaction energy (kJ/mol)
- trifluoromethyl  -54  -65
- difluoromethyl  -46  -58
- propargyl  -14  -57
- acetamido  -9  -57
- H  0  -58
- aminomethyl  7  -53
(R = H: 255 kJ/mol)